Calculated reaction energies (gas phase, electronic energies; products apart; ±3 kJ/mol)

O=[C:1](C#[C:2]F)[N:3]1CC[NH:4]1>>C1C[N:4]=[N:3]1.O=[C:1]=C=[CH:2]F
broken C1-N3, N4-H5; formed C2-H5
ΔE 31 kJ/mol

O=C(C#CF)[N:1]1[CH2:2][CH2:3][NH:4]1>>O=C(C#CF)[N:1]=[CH2:2].[CH2:3]=[NH:4]
broken N1-N4, C2-C3
ΔE 11 kJ/mol